Lowest calculated barriers found (gas phase, no zero-point energy; relative to separate molecules; products apart, ions in contact; closed-shell steps only; ±3 kJ/mol)

# CSC(=O)Cc1ccncc1.Cl
  CSC(O)(Cl)Cc1ccncc1   barrier 99 kJ/mol, ΔE = 8 kJ/mol  (addition)
  CS.O=C(Cl)Cc1ccncc1   barrier 115 kJ/mol, ΔE = 36 kJ/mol
  CSC(=O)Cl.Cc1ccncc1   barrier 284 kJ/mol, ΔE = 13 kJ/mol

---

# C[C@H](Cl)[C@@H](Cl)N(C)C=N
  C/C=C(/Cl)N(C)C=N.Cl   barrier 253 kJ/mol, ΔE = 71 kJ/mol  (loss of hydrogen chloride)
  C=CC(Cl)N(C)C=N.Cl   barrier 276 kJ/mol, ΔE = 73 kJ/mol  (loss of hydrogen chloride)
  C/C(Cl)=C/[NH+](C)C=N.[Cl-]   barrier 327 kJ/mol, ΔE = 163 kJ/mol  (loss of chloride)

---

# O[C@H]1C[C@]12C=NO2
  CC1(C=O)C=NO1   barrier 220 kJ/mol, ΔE = -98 kJ/mol

---

# C/[S+]=C(/CC1CCC1)O[B-](F)(F)F
  CSC(F)(CC1CCC1)OB(F)F   barrier 142 kJ/mol, ΔE = 91 kJ/mol  ([1,3] shift of a group)

---

# CCCC1(SC)CCO1
  C=C(CCC)SC.C=O   barrier 233 kJ/mol, ΔE = 50 kJ/mol  (retro-[2+2] cycloaddition)
  CC/C=C1/CCO1.CS   barrier 248 kJ/mol, ΔE = 96 kJ/mol  (loss of methanethiol)
  C=C.CCCC(=O)SC   barrier 262 kJ/mol, ΔE = -16 kJ/mol  (retro-[2+2] cycloaddition)
  CC/C=C(/CCO)SC   barrier 275 kJ/mol, ΔE = -25 kJ/mol
  CCC/C(=C/CO)SC   barrier 411 kJ/mol, ΔE = -25 kJ/mol

---

# CC1(O)NCCCN1C(N)=O
  CC(=O)NCCC/N=C(\N)O   barrier 95 kJ/mol, ΔE = 17 kJ/mol
  CC1(O)NCCCN1C(=N)O   barrier 188 kJ/mol, ΔE = 72 kJ/mol  ([1,3] hydrogen shift)
  C/C(O)=N/CCCNC(N)=O   barrier 194 kJ/mol, ΔE = 15 kJ/mol
  CC1(O)NCCCN1.N=C=O   barrier 231 kJ/mol, ΔE = 86 kJ/mol  (loss of isocyanic acid)
  C=C(O)NCCCNC(N)=O   barrier 232 kJ/mol, ΔE = 67 kJ/mol
  CC1(O)[NH2+]C[CH-]CN1C(N)=O   barrier 300 kJ/mol, ΔE = 286 kJ/mol  (hydrogen shift)
  [CH2-]C1(O)[NH2+]CCCN1C(N)=O   barrier 335 kJ/mol, ΔE = 317 kJ/mol  ([1,3] hydrogen shift)

---

# CSC(=O)CCF.P
  CSC(O)(P)CCF   barrier 213 kJ/mol, ΔE = -3 kJ/mol  (addition)
  CS.O=C(P)CCF   barrier 250 kJ/mol, ΔE = 42 kJ/mol
  CSP.O=CCCF   barrier 261 kJ/mol, ΔE = 11 kJ/mol
  CSC(CCF)OP   barrier 293 kJ/mol, ΔE = -24 kJ/mol  (addition)

---

# C1=CCC=C1.CSC(=O)CN
  CS[C@]1(CN)O[C@H]2C=C[C@@H]1C2   barrier 122 kJ/mol, ΔE = 4 kJ/mol  ([4+2] cycloaddition)
  CS/C([O-])=C/[NH2+]C1C=CCC1   barrier 143 kJ/mol, ΔE = 49 kJ/mol  (addition)
  CS[C@H]1C=CC[C@H]1C(=O)CN   barrier 161 kJ/mol, ΔE = -59 kJ/mol
  CSC(=O)CNC1C=CCC1   barrier 187 kJ/mol, ΔE = -55 kJ/mol  (addition)
  CS/C(=C/N)OC1CC=CC1   barrier 187 kJ/mol, ΔE = 8 kJ/mol  (addition)
  NCC(=O)SCC1C=CCC1   barrier 251 kJ/mol, ΔE = -78 kJ/mol  (addition)